Lowest calculated barriers found (gas phase, no zero-point energy; products apart; machine-learned potential)

CN[C@@H]1N[C@@H](S)N1O
* CNC1NC([S-])[NH+]1O, activation energy 1.21 ± 0.02 eV, energy change +0.53 ± 0.02 eV
* CNC=N.O/N=C\S, activation energy 1.64 ± 0.03 eV, energy change -0.49 ± 0.02 eV
* CN/C=N\C=N\O.S, activation energy 1.65 ± 0.03 eV, energy change -0.26 ± 0.02 eV
* CNC(N)N(O)C=S, activation energy 1.73 ± 0.03 eV, energy change -0.99 ± 0.02 eV
* C/N=C/N(O)C(N)S, activation energy 1.89 ± 0.02 eV, energy change -0.63 ± 0.02 eV
* CN/C=N/O.N=CS, activation energy 2.15 ± 0.09 eV, energy change -0.19 ± 0.02 eV
* CNC1N=CN1.OS, activation energy 3.11 ± 0.09 eV, energy change -0.07 ± 0.02 eV